Calculated reactions and barriers (gas phase, electronic energies; products apart; closed-shell steps only; ±3 kJ/mol)

C=C1O/[C:2]1=[S+:3]/[BH2-:1]CC=O>>C=C1O[C:2]1.O=CC[BH:1][SH:3]
broken B1–H4, C2–S3; formed H4–S3
reaction energy 99 kJ/mol, barrier 203 kJ/mol

* * *

C/C(=C/[NH2:3])[C:2](C)(C)[CH2:1]C>>CC(C=[NH:3])=[C:2](C)C.C[CH3:1]
broken C1–C2, N3–H4; formed C1–H4
reaction energy 55 kJ/mol, barrier 285 kJ/mol

CC[C:1](C)(/C(C)=C\[NH2:3])[CH3:2]>>CC/[C:1](C)=C(/C)C=[NH:3].[CH4:2]
broken C1–C2, N3–H4; formed C2–H4
reaction energy 46 kJ/mol, barrier 341 kJ/mol